Isomers, calculated energies in kJ/mol (gas phase, no zero-point energy; best shapes found)

| isomer | energy |
|---|---|
| CC1CC/C1=C(/O)N=O | 0 |
| C[C@@H]1CC[C@@H]1C(=O)N=O | 4 ± 9 |
| CC1CC/C1=C(/[O-])[NH+]=O | 76 ± 9 |

| isomer | energy |
|---|---|
| CC/C=C(/C=C/N)C(C)OC | 0 |
| CC/C=C(/CC=N)C(C)OC | 10 ± 3 |
| CC[C@@H]1C([C@H](C)OC)=C[C@H]1N | 51 ± 3 |
| CC/C=C(/[C@@H]1CN1)[C@@H](C)OC | 79 ± 3 |

| isomer | energy |
|---|---|
| C=CSC(F)F | 0 |
| F[CH-]/[S+]=C\CF | 184 ± 2 |
| C=C[S+](F)[CH-]F | 195 ± 2 |

| isomer | energy |
|---|---|
| CC1=C(C)CC(C)(Cl)C1 | 0 |
| CC1=C(C)CC(CCl)C1 | 13 ± 3 |
| C[C@@H]1[C@H]2[C@]1(C)C[C@@]2(C)Cl | 130 ± 3 |

| isomer | energy |
|---|---|
| C[C@@H]1CN[C@@](C)(O)C1 | 0 |
| CC(=O)CC(C)CN | 11 ± 2 |
| C/C(O)=C/C(C)CN | 41 ± 2 |

| isomer | energy |
|---|---|
| C=CC(=N)P(C)CS | 0 |
| C=C=C(N)CP(C)S | 1 ± 2 |
| C=C[C@@]1(N)[C@@H](S)P1C | 22 ± 2 |
| C=C=C(N)P(C)CS | 53 ± 2 |
| C=CC(=[NH2+])P(C)C[S-] | 118 ± 2 |
| C=C=C(N)[PH]1(C)CS1 | 151 ± 2 |